Loss of hydrogen fluoride, calculated (gas phase, no zero-point energy; products apart; closed-shell steps only; ±0.03 eV)

(barrier, reaction energy; eV)
OCCC(F)CB(O)O | F.OC/C=C/CB(O)O | 2.55 | +0.79
CC(=O)NC(F)CN | CC(=O)/N=C/CN.F | 2.18 | +1.10
CC(F)c1ccncc1 | C=Cc1ccncc1.F | 2.67 | +0.58
CC(=O)CC(F)CC1CCC1 | CC(=O)/C=C/CC1CCC1.F | 2.40 | +0.55
CC#CCC(F)SC | CC#C/C=C/SC.F | 2.41 | +0.44
C=C(C)CC(F)C(F)(F)F | C=C(C)/C=C\C(F)(F)F.F | 2.99 | +0.57
CC(C)C(F)CC(F)F | CC(C)/C=C/C(F)F.F | 2.64 | +0.70
C[C@@]1(F)CCC[C@H]1F | CC1(F)C=CCC1.F | 2.60 | +0.57
CCC(CCF)SC | C=CC(CC)SC.F | 2.69 | +0.54
CC(=O)NC(F)CB(O)O | CC(=O)N/C=C/B(O)O.F | 1.98 | +0.51